Substituent effects on [R]C1=CC1 with methanethiol (addition), calculated (gas phase, no zero-point energy; relative to separate molecules; lowest routes found; machine-learned potential, ±0.6 kcal/mol)

R = allyl: C=CCC1=CC1.CS → C=CC[C@@H]1C[C@H]1SC

| R | barrier relative to R = H (kcal/mol) | reaction energy (kcal/mol) |
|---|---|---|
| difluoromethyl | -7 | -53 |
| H | 0 | -51 |
| 4-(trifluoromethyl)phenyl | 1 | -45 |
| silyl | 1 | -45 |
| hydroxymethyl | 2 | -49 |
| aminomethyl | 2 | -48 |
| allyl | 3 | -48 |
| 2-hydroxyethyl | 4 | -47 |
| phenyl | 5 | -45 |
| 4-methylphenyl | 5 | -44 |
(R = H: 37 kcal/mol)